Calculated reaction energies (gas phase, electronic energies; reactants and products apart; closed-shell steps only; from a machine-learned potential, ±3 kJ/mol)

From C=C=N/C=C/S.CC#CC(O)=S
  C=C=N/C=C/SSC(O)=C=CC   ΔE -43 kJ/mol  (addition)

From CO[C@@H](C)[C@H](CS)CNO
  CO[C@@H](C)[C@@H](C=N)CS.O   ΔE -109 kJ/mol  (loss of water)
  C=S.COC(C)CCNO   ΔE 105 kJ/mol

From C=CN1CC(C)=C1S
  C/C=[N+]1/CC(C)=C1[S-]   ΔE -13 kJ/mol  ([1,5] hydrogen shift)
  C=C/N=C(\S)C(=C)C   ΔE -86 kJ/mol  (ring opening)
  C=C[NH+]1CC(C)=C1[S-]   ΔE 40 kJ/mol  ([1,3] hydrogen shift)
  C[CH-][N+]1=CC(C)=C1S   ΔE 123 kJ/mol  ([1,4] hydrogen shift)

From CC[C@@]1(O)O[C@@H](C)[Si@H](Cl)O1
  CCC(=O)O[Si@@H](Cl)[C@H](C)O   ΔE -30 kJ/mol

From BC(F)C(=O)C(=O)NCC
  CCNC(=O)[C@@H]1OB[C@@H]1F   ΔE -110 kJ/mol
  BC(F)C(=O)/C(O)=N\CC   ΔE 76 kJ/mol  ([1,3] hydrogen shift)
  BC(F)C(=O)C(=N)O.C=C   ΔE 155 kJ/mol  (loss of ethylene)

From O=C(O)CSC1O[SiH2]1
  C=C(O)O[SiH2]OC=S   ΔE -139 kJ/mol
  O[C@@]12CS[C@@H]1O[SiH2]O2   ΔE -180 kJ/mol
  O=C1C[S+]([CH-][SiH2]O)O1   ΔE 7 kJ/mol
  O=C1CSC([SiH2]O)O1   ΔE -141 kJ/mol
  O[C@@H]1CS[C@H]2O[Si@H]2O1   ΔE -112 kJ/mol
  C=C(O)O.S=C1O[SiH2]1   ΔE 163 kJ/mol
  O=C(O)CSC(=O)[SiH3]   ΔE -21 kJ/mol

From CCC1(N=O)NCC(=O)C1=O
  C=C.O=C1CN/C(=N\O)C1=O   ΔE 33 kJ/mol  (loss of ethylene)
  C=NC(CC)(N=O)C(=O)C=O   ΔE 88 kJ/mol
  CCC1(N=O)NC=C(O)C1=O   ΔE -30 kJ/mol  ([1,3] hydrogen shift)

From CC1=C(N)N=NC1
  Cc1c[nH]nc1N   ΔE -100 kJ/mol  ([1,5] hydrogen shift)
  CC1C=NN=C1N   ΔE -27 kJ/mol  ([1,5] hydrogen shift)
  C=C1CNN=C1N   ΔE 4 kJ/mol  ([1,5] hydrogen shift)